Computed reactions and barriers (electronic energies, gas phase; products apart; from a machine-learned potential, ±3 kJ/mol)

C[C@@:1]1([CH2:2]C=[S:3])CC[C@@H](N)[CH2:4]1 → C(=[CH2:2])[SH:3].C[C:1]1=[CH:4]C(N)CC1 (fragmentation): broken C1–C2, C4–H5; formed S3–H5; barrier 182 kJ/mol, ΔE = 94 kJ/mol

N[C@@H]1CC[C@@:2]([CH3:1])([CH2:3]C=[S:4])C1 → C(=[CH2:3])[SH:4].NC1CC[C:2](=[CH2:1])C1 (fragmentation): broken C1–H5, C2–C3; formed S4–H5; barrier 205 kJ/mol, ΔE = 108 kJ/mol

C[C@@]1(CC=S)C[CH2:1][C@@H:2]([NH2:3])C1 → CC1(CC=S)C[CH:1]=[CH:2]C1.[NH3:3] (loss of ammonia): broken C1–H4, C2–N3; formed N3–H4; barrier 298 kJ/mol, ΔE = 57 kJ/mol

C[C@@]1(CC=S)CC[C@@H:1]([NH2:2])[CH2:3]1 → CC1(CC=S)CC[CH:1]=[CH:3]1.[NH3:2] (loss of ammonia): broken C1–N2, C3–H4; formed N2–H4; barrier 302 kJ/mol, ΔE = 59 kJ/mol

C[C@]1(CC=S)C[CH2:1][C@H:2]([NH2:3])C1 → CC(CC=S)(C[CH3:1])C[CH:2]=[NH:3] (rearrangement): broken C1–C2, N3–H4; formed C1–H4; barrier 417 kJ/mol, ΔE = 49 kJ/mol

C[C@@]1(CC=S)CC[C@@H:1]([NH2:2])[CH2:3]1 → CC(CC=S)(CC[CH:1]=[NH:2])[CH3:3] (rearrangement): broken C1–C3, N2–H4; formed C3–H4; barrier 418 kJ/mol, ΔE = 48 kJ/mol